Easiest reactions found, calculated (gas phase, no zero-point energy; relative to the pair in contact; products in contact; machine-learned potential)

reaction, barrier, reaction energy (kcal/mol)
CC(F)=C=O.[NH4+] -> CC(F)C#[O+].N | 7.4 ± 0.5 | +2.9 ± 0.4
CC(F)=C=O.[NH4+] -> C/C(F)=C(\[NH3+])O | 42.0 ± 0.4 | -15.9 ± 0.4
C=[N+]([O-])[O-].CC(S)Cl -> C=[N+]([O-])O.CC([S-])Cl | 1.3 ± 0.6 | -0.7 ± 0.6
C=[N+]([O-])[O-].CC(S)Cl -> CC([S-])Cl.C[N+](=O)[O-] | 6.3 ± 0.6 | -9.1 ± 0.6
C=[N+]([O-])[O-].CC(S)Cl -> CC(S)C[N+](=O)[O-].[Cl-] | 24.0 ± 0.6 | -35.0 ± 0.6
C=[N+]([O-])[O-].CC(S)Cl -> C=[N+]([O-])OC(C)S.[Cl-] | 25.7 ± 0.6 | -1.2 ± 0.6
C=[N+]([O-])[O-].CC(S)Cl -> C=CCl.C[N+](=O)[O-].[SH-] | 41.3 ± 0.6 | +11.6 ± 0.6
C=[N+]([O-])[O-].CC(S)Cl -> CC(Cl)C[N+](=O)[O-].[SH-] | 44.1 ± 0.6 | -5.4 ± 0.6
C=[NH2+].CC(C)(C)CC=C=O -> C=N.CC(C)(C)CCC#[O+] | 4.7 ± 0.7 | +0.3 ± 0.7
C=[NH2+].CC(C)(C)CC=C=O -> C=[NH+]/C(O)=C/CC(C)(C)C | 37.6 ± 0.7 | -17.5 ± 0.7
C=[O+]C.O=C=CCC1CCC1 -> C=[O+]CO/C=C\CC1CCC1 | 21.4 ± 0.4 | -3.0 ± 0.4
O=C=CCCl.O=[N+]=O -> C=CC#[O+].O=[N+]([O-])Cl | 3.1 ± 0.6 | -13.0 ± 0.6
O=C=CCCl.O=[N+]=O -> C=CC#[O+].O=NOCl | 14.6 ± 0.7 | -4.9 ± 0.6
O=C=CCCl.O=[N+]=O -> N#[O+].[O+]#CC([O-])CCl | 22.9 ± 2.1 | -35.3 ± 0.6
C=[NH2+].CC(=C=O)B(O)O -> CC1(B(O)O)C[NH2+]C1=O | 0.6 ± 0.6 | -14.4 ± 0.6
C=[NH2+].CC(=C=O)B(O)O -> C=C(B(O)O)C(=O)[NH2+]C | 19.2 ± 0.7 | -17.6 ± 0.7